Loss of carbon monoxide: 10 computed examples (gas phase, electronic energies; closed-shell steps only; from a machine-learned potential, ±0.6 kcal/mol)

barrier in kcal/mol
CCCCCC(=O)C#N>>CCCCCC#N.[C-]#[O+]  110.0
CCCC(=O)[SiH](C)OC>>CCC[SiH](C)OC.[C-]#[O+]  51.3
CC(C)C(C)(CCl)C(=O)O>>CC(C)C(C)(O)CCl.[C-]#[O+]  107.6
C=C(F)/C(PC=O)=C(\C)Cl>>C=C(F)C(=P)C(C)Cl.[C-]#[O+]  35.8
COC(=S)OC=O>>COC(O)=S.[C-]#[O+]  51.0
CC(=O)[Si](C)(O)O>>C[Si](C)(O)O.[C-]#[O+]  88.5
C[C@]1(C=O)CCNC[C@H]1F>>C[C@@H]1CCNC[C@H]1F.[C-]#[O+]  80.2
BC(=O)OCCBr>>BOCCBr.[C-]#[O+]  8.5
CCNC1CNC1=O>>CC/N=C/CN.[C-]#[O+]  68.9
C/N=C(/C=O)N(C)N>>CN[C]N(C)N.[C-]#[O+]  48.9